Computed activation energies (gas phase, electronic energies; relative to separate molecules; closed-shell steps only; machine-learned potential)

reaction, barrier (eV)
CC#[N+]COC>>C=O.C=[N+]=CC,1.32 ± 0.02
CC#[N+]COC>>CC1=NC[O+]1C,1.46 ± 0.02
CC#[N+]COC>>C=C=NC[OH+]C,1.94 ± 0.02
CC#[N+]COC>>C/C=N/C=[O+]\C,2.60 ± 0.02
CC(Cl)=C=C=C1CNCO1>>C=NCC(O)=C=C=C(C)Cl,1.83 ± 0.03
CC(Cl)=C=C=C1CNCO1>>CC(Cl)C#CC1=CNCO1,2.69 ± 0.03
C[C@@H]1C(=C=C=O)[C@@]1(O)Cl>>C/C=C(\C=C=O)C(=O)Cl,0.63 ± 0.03
C[C@@H]1C(=C=C=O)[C@@]1(O)Cl>>CC1C(=O)C1=C=C=O.Cl,1.85 ± 0.03
CC(=O)C(C)CS[SiH3]>>C[C@@H]1CS[SiH2]O[C@@H]1C,1.68 ± 0.02
CC(=O)C(C)CS[SiH3]>>C/C=C(\C)O[SiH3].C=S,1.84 ± 0.02
CC(=O)C(C)CS[SiH3]>>C=C(O)C(C)CS[SiH3],3.02 ± 0.02
CC(=O)C(C)CS[SiH3]>>C/C(O)=C(\C)CS[SiH3],3.08 ± 0.02
CC(=O)C(C)CS[SiH3]>>CC(=O)CC(C)S[SiH3],3.93 ± 0.09
CC(=O)C(C)CS[SiH3]>>C=C=O.CCCS[SiH3],4.04 ± 0.02
C1PC2SN2S1.O[C@@]12N[C@@H]1[SiH2]2>>[NH-]/C(O)=C/[SiH2][N+]12SCPC1S2,0.90 ± 0.04
CC(=N)C(C)C=C=O>>CC1=NC(=O)CC1C,2.52 ± 0.02
CC(=N)C(C)C=C=O>>C=C(N)C(C)C=C=O,2.97 ± 0.02
CC(=N)C(C)C=C=O>>CC1CC(=O)CC1=N,2.97 ± 0.03
CC(=N)C(C)C=C=O>>C=C1NC(=O)CC1C,3.20 ± 0.02
CC(=N)C(C)C=C=O>>C.CC(C#N)C=C=O,4.31 ± 0.03